Calculated barriers for different R in [R]CC(=O)OC with methanethiolate (hydrogen transfer between molecules) (gas phase, electronic energies; relative to the pair in contact; lowest routes found; machine-learned potential, ±0.7 kcal/mol)

R = vinyl: C=CCC(=O)OC.C[S-] → C=C/C=C(\[O-])OC.CS

barrier, kcal/mol
COC(=O)CCCO.C[S-] → CO/C([O-])=C/CCO.CS: 12.7
COC(=O)CCF.C[S-] → CO/C([O-])=C/CF.CS: 11.1
CC#CCC(=O)OC.C[S-] → CC#C/C=C(\[O-])OC.CS: 7.9
COCCC(=O)OC.C[S-] → COC/C=C(\[O-])OC.CS: 13.8
C=C(C)CC(=O)OC.C[S-] → C=C(C)/C=C(\[O-])OC.CS: 10.3
COC(=O)CSC.C[S-] → CO/C([O-])=C/SC.CS: 11.6
C=CCC(=O)OC.C[S-] → C=C/C=C(\[O-])OC.CS: 7.5